[1,3] hydrogen shift, calculated barrier and reaction energy (gas phase, electronic energies; closed-shell steps only; machine-learned potential)

(barrier, reaction energy; kcal/mol)
O=C[SiH](C#CF)C(=O)Br>>O=C(Br)/[Si](C#CF)=C\O  54.2 ± 0.6  18.4 ± 0.6
CSC1=C(C)C(C)=C=C1O>>CSC1=C(C)C(C)=CC1=O  14.3 ± 2.1  -69.9 ± 2.1
O=C(O)C(NC(F)F)[N+](=O)[O-]>>O=C(O)/C(NC(F)F)=[N+](/[O-])O  58.7 ± 0.8  6.9 ± 0.8
CC(O)=C=[O+]C(C)(C)C>>CC(=O)/C=[O+]\C(C)(C)C  41.8 ± 0.5  -17.8 ± 0.4
CC(C)NC(C(=O)O)[Si](C)(C)C>>CC(C)NC(=C(O)O)[Si](C)(C)C  70.0 ± 0.8  20.1 ± 0.8
COC(O)C(S)=C=C=O>>COC(O)C(=S)C=C=O  28.9 ± 0.6  -21.9 ± 0.6
CONCC(C)C(C)=O>>C=C(O)C(C)CNOC  71.7 ± 0.6  11.7 ± 0.6
CC(=O)ONS>>C=C(O)ONS  76.1 ± 0.4  27.4 ± 0.4
C[C@@H]1C[C@@H]1[C@H](Cl)C=S>>C[C@@H]1C[C@@H]1/C(Cl)=C\S  63.5 ± 0.6  -0.5 ± 0.6
NCC(N)C=C=O>>NCC([NH3+])C#C[O-]  50.5 ± 0.5  37.3 ± 0.5